Computed reactions, easiest found (gas phase, no zero-point energy; reactants and products apart; closed-shell steps only; from a machine-learned potential)

O=C(O)OCC1CC1
1. C=C1CC1.O=C(O)O; energy change 26 ± 1 kcal/mol   barrier 59 ± 1 kcal/mol
2. O=C(O)OC1CCC1; energy change -4 ± 1 kcal/mol   barrier 65 ± 1 kcal/mol
3. C=CCCOC(=O)O; energy change -5 ± 1 kcal/mol   barrier 67 ± 1 kcal/mol
4. C=C(C)COC(=O)O; energy change -7 ± 1 kcal/mol   barrier 71 ± 2 kcal/mol
5. CC/C=C/OC(=O)O; energy change -6 ± 1 kcal/mol   barrier 79 ± 2 kcal/mol
6. OC1(O)OC[C@H]2C[C@H]21; energy change 11 ± 1 kcal/mol   barrier 85 ± 1 kcal/mol
7. O=C(O)CCC1CO1; energy change 8 ± 1 kcal/mol   barrier 93 ± 1 kcal/mol
8. O=C(O)[C@H]1C[C@H]1CO; energy change 4 ± 1 kcal/mol   barrier 100 ± 1 kcal/mol

* * *

O=C(O)OCc1cccs1
1. O=C=O.OCc1cccs1; energy change 0 ± 1 kcal/mol   barrier 45 ± 1 kcal/mol  (loss of carbon dioxide)
2. C=C1SC=CC1OC(=O)O; energy change 19 ± 1 kcal/mol   barrier 48 ± 1 kcal/mol  ([3,3] sigmatropic shift)
3. O=C1OCC2(CC=CS2)O1; energy change 13 ± 1 kcal/mol   barrier 62 ± 1 kcal/mol
4. O=CO.O=Cc1cccs1; energy change 18 ± 1 kcal/mol   barrier 88 ± 1 kcal/mol  (loss of formic acid)
5. O=C(O)OC=C=C/C=C\S; energy change 53 ± 1 kcal/mol   barrier 100 ± 1 kcal/mol
6. O=Cc1cccs1.O[C]O; energy change 61 ± 1 kcal/mol   barrier 103 ± 1 kcal/mol
7. O=C(O)OCC=C=CC=S; energy change 47 ± 1 kcal/mol   barrier 107 ± 1 kcal/mol

* * *

O=C(O)OCCl
1. O=C=O.OCCl; energy change -4 ± 1 kcal/mol   barrier 43 ± 1 kcal/mol  (loss of carbon dioxide)
2. C=O.O=C(O)Cl; energy change 25 ± 1 kcal/mol   barrier 60 ± 1 kcal/mol  (loss of formaldehyde)
3. OC1(O)OC1Cl; energy change 34 ± 1 kcal/mol   barrier 82 ± 1 kcal/mol

* * *

O=C(O)OCS
1. C=S.O=C(O)O; energy change 17 ± 1 kcal/mol   barrier 30 ± 1 kcal/mol
2. O=C=O.OCS; energy change -1 ± 1 kcal/mol   barrier 44 ± 1 kcal/mol  (loss of carbon dioxide)
3. C=O.O=C(O)S; energy change 23 ± 1 kcal/mol   barrier 64 ± 1 kcal/mol  (loss of formaldehyde)

* * *

CCCOC(=O)O
1. CCCO.O=C=O; energy change 1 ± 1 kcal/mol   barrier 44 ± 1 kcal/mol  (loss of carbon dioxide)
2. C=CC.O=C(O)O; energy change 16 ± 1 kcal/mol   barrier 51 ± 1 kcal/mol  (loss of propene)
3. OC1(O)CCCO1; energy change 12 ± 1 kcal/mol   barrier 86 ± 1 kcal/mol
4. O=C(O)CCCO; energy change 5 ± 1 kcal/mol   barrier 99 ± 1 kcal/mol
5. C=C.COC(=O)O; energy change 28 ± 1 kcal/mol   barrier 111 ± 1 kcal/mol  (loss of ethylene)

* * *

Nc1ccc(COC(=O)O)cc1
1. C=C1C=CC(N)=CC1OC(=O)O; energy change 29 ± 1 kcal/mol   barrier 48 ± 1 kcal/mol  ([3,3] sigmatropic shift)
2. N=C1C=CC(COC(=O)O)=CC1; energy change 28 ± 1 kcal/mol   barrier 81 ± 1 kcal/mol  (hydrogen shift)
3. NC1=CC=C2COC(=O)OC1C2; energy change 50 ± 1 kcal/mol   barrier 86 ± 1 kcal/mol

* * *

O=C(O)OCF
1. C=O.F.O=C=O; energy change 10 ± 1 kcal/mol   barrier 36 ± 1 kcal/mol
2. O=C=O.OCF; energy change -1 ± 1 kcal/mol   barrier 43 ± 1 kcal/mol  (loss of carbon dioxide)
3. C=O.O=C(O)F; energy change 20 ± 1 kcal/mol   barrier 67 ± 1 kcal/mol  (loss of formaldehyde)

* * *

C[Si](C)(C)COC(=O)O
1. C[Si](C)(C)CO.O=C=O; energy change 2 ± 1 kcal/mol   barrier 44 ± 1 kcal/mol  (loss of carbon dioxide)
2. C[Si]1(C)COC(O)(O)C1; energy change 14 ± 1 kcal/mol   barrier 81 ± 1 kcal/mol
3. CC(=O)OC[Si](C)(C)O; energy change -22 ± 1 kcal/mol   barrier 83 ± 1 kcal/mol
4. C[Si]1(C)COC(=O)C1.O; energy change 16 ± 1 kcal/mol   barrier 89 ± 1 kcal/mol  (loss of water)
5. C[Si](C)(CO)CC(=O)O; energy change 3 ± 1 kcal/mol   barrier 94 ± 1 kcal/mol

* * *

CP(C)COC(=O)O
1. CP(C)CO.O=C=O; energy change 0 ± 1 kcal/mol   barrier 43 ± 1 kcal/mol  (loss of carbon dioxide)
2. CP1COC(O)(O)C1; energy change 10 ± 1 kcal/mol   barrier 77 ± 1 kcal/mol
3. CP(C)C1OC1(O)O; energy change 33 ± 1 kcal/mol   barrier 83 ± 1 kcal/mol
4. CP1COC(=O)C1.O; energy change 9 ± 1 kcal/mol   barrier 87 ± 1 kcal/mol  (loss of water)
5. CP(C)C=O.O[C]O; energy change 65 ± 1 kcal/mol   barrier 104 ± 1 kcal/mol

* * *

C=CC=C.CC(=O)Cc1ccco1
1. C/C=C/CC1C=C/C(=C\C(C)=O)O1; energy change -18 ± 1 kcal/mol   barrier 29 ± 1 kcal/mol  (addition)
2. C=CCCOC(=C)Cc1ccco1; energy change -1 ± 1 kcal/mol   barrier 44 ± 1 kcal/mol  (addition)

* * *

C=CC=C.OCc1ccco1
1. OC[C@]12CC=CC[C@H]1C=CO2; energy change -27 ± 1 kcal/mol   barrier 27 ± 1 kcal/mol  ([4+2] cycloaddition)
2. C=C[C@H](C)[C@H]1C=CO/C1=C\O; energy change -9 ± 1 kcal/mol   barrier 41 ± 1 kcal/mol  (addition)
3. C/C=C\COCc1ccco1; energy change -12 ± 1 kcal/mol   barrier 53 ± 1 kcal/mol  (addition)
4. C/C=C/Cc1ccoc1CO; energy change -24 ± 1 kcal/mol   barrier 73 ± 1 kcal/mol  (addition)

* * *

C=CC=C.COC(=O)c1ccco1
1. C=C[C@H]1C[C@@]2(C(=O)OC)C=C[C@@H]1O2; energy change -7 ± 1 kcal/mol   barrier 24 ± 1 kcal/mol  ([4+2] cycloaddition)
2. COC(=O)[C@]12CC=CC[C@H]1C=CO2; energy change -22 ± 1 kcal/mol   barrier 28 ± 1 kcal/mol  ([4+2] cycloaddition)
3. C=C=CCC1(C(=O)OC)CC=CO1; energy change 8 ± 1 kcal/mol   barrier 50 ± 1 kcal/mol  (addition)